Partners for CC(=N)C(C)C: lowest calculated barriers found (gas phase, electronic energies; reactants and products apart; ±0.6 kcal/mol)

barrier and reaction energy in kcal/mol
phosphaethene → C=C(NPC)C(C)C   20.3   -29.9
1-methoxybutadiene → CO[C@H]1C=CCN[C@]1(C)C(C)C   27.8   -21.9
pyridine → CC(C)[C@]1(C)N[C@@H]2C=C[C@H]1C=N2   38.3   10.2
ethanol → CCOC(C)(N)C(C)C   39.0   -14.1
silane → C/C(=N\[SiH3])C(C)C.[H][H]   42.8   -2.9
ammonia → CC(C)C(C)(N)N   46.8   -10.4